Lowest calculated barriers found (electronic energies, gas phase; relative to separate molecules; products apart, ions in contact; closed-shell steps only; from a machine-learned potential)

Start: NC[C@](S)(CCO)[C@@H](N)CO
1. C=C[C@@](S)(CN)[C@@H](N)CO.O; activation energy 75.0 ± 0.8 kcal/mol   ΔE = 9.7 ± 0.8 kcal/mol
2. C=N.N[C@@H](CO)[C@@H](S)CCO; activation energy 106.7 ± 0.8 kcal/mol   ΔE = 24.2 ± 0.8 kcal/mol

Start: S=C=C1ONC2CN12
1. N=CC/N=C(\[O-])C#[S+]; activation energy 13.9 ± 0.6 kcal/mol   ΔE = -33.0 ± 0.6 kcal/mol
2. S=CC1=NCC=NO1; activation energy 34.5 ± 0.7 kcal/mol   ΔE = -41.5 ± 0.6 kcal/mol

Start: CC(O)N1CN1.CC1=NN2OC1=C2F
1. CC([O-])N1CN1.CC1=C2O[N+](=N1)C2F; activation energy 18.9 ± 2.2 kcal/mol   ΔE = -1.0 ± 2.6 kcal/mol

Start: CC1=C(N=O)NNC1C
1. C=C1/C(=N\O)NNC1C; activation energy 27.6 ± 0.7 kcal/mol   ΔE = -12.9 ± 0.7 kcal/mol
2. CC1=[NH+]N/C(=N\[O-])C1C; activation energy 49.9 ± 0.6 kcal/mol   ΔE = 21.7 ± 0.6 kcal/mol
3. C[C@H]1NNC2=NOC[C@H]21; activation energy 66.5 ± 2.1 kcal/mol   ΔE = -15.3 ± 0.7 kcal/mol
4. CC1=C(C)/C(=N\[O-])N[NH2+]1; activation energy 79.8 ± 0.6 kcal/mol   ΔE = 37.7 ± 0.6 kcal/mol
5. C[C@]12C[C@H]1NN/C2=N\O; activation energy 85.7 ± 0.7 kcal/mol   ΔE = -9.3 ± 0.6 kcal/mol
6. C=C1/C(=N\[O-])N[NH2+]C1C; activation energy 94.7 ± 0.6 kcal/mol   ΔE = 38.5 ± 0.6 kcal/mol

Start: NS/C=C(\CF)SC1CC1
1. F/C=C(\C=S)SC1CC1.N; activation energy 52.5 ± 0.7 kcal/mol   ΔE = 7.0 ± 0.7 kcal/mol
2. F/C=C(/C=S)SC1CC1.N; activation energy 60.8 ± 2.1 kcal/mol   ΔE = 7.1 ± 0.7 kcal/mol
3. C1=CC1.NSCC(=S)CF; activation energy 65.9 ± 0.7 kcal/mol   ΔE = 48.4 ± 0.7 kcal/mol

Start: CC(N)C(=O)OC(C)(C)N
1. C=C(C)N.CC(N)C(=O)O; activation energy 30.6 ± 0.7 kcal/mol   ΔE = 17.7 ± 0.7 kcal/mol
2. C=CC(=O)OC(C)(C)N.N; activation energy 69.2 ± 0.7 kcal/mol   ΔE = 15.5 ± 0.7 kcal/mol
3. C=C(C)OC(=O)C(C)N.N; activation energy 76.3 ± 0.7 kcal/mol   ΔE = 24.7 ± 0.7 kcal/mol
4. C/C(N)=C(\O)OC(C)(C)N; activation energy 77.2 ± 0.7 kcal/mol   ΔE = 23.1 ± 0.7 kcal/mol